Computed reactions and their energies (gas phase, no zero-point energy; relative to separate molecules; products apart, ions in contact; closed-shell steps only; from a machine-learned potential)

Start: CCOC(N)=C=CN
- CCOC([NH-])=C=C[NH3+]: ΔE +1.43 ± 0.03 eV  ([1,5] hydrogen shift)
- C=C.N/C=C/C(N)=O: ΔE -1.06 ± 0.02 eV  (loss of ethylene)
- CCOC(=N)/C=C\N: ΔE -1.43 ± 0.02 eV  ([1,3] hydrogen shift)
- CCO/C(N)=C/C=N: ΔE -1.10 ± 0.02 eV  ([1,3] hydrogen shift)
- CC/C(=C/N)C(N)=O: ΔE -2.36 ± 0.02 eV  ([1,3] shift of a group)
- CCO.N=C=C=CN: ΔE +0.87 ± 0.02 eV  (loss of ethanol)

* * *

Start: C=C=C1CSC1N
- C=C1SC/C1=C/N: ΔE -0.78 ± 0.02 eV  ([1,3] shift of a group)
- CC#CCSC=N: ΔE -0.18 ± 0.02 eV
- C=C/C(C=S)=C\N: ΔE -0.95 ± 0.02 eV

* * *

Start: FC#CNCF.N#CN=C=O
- N#C[N-]C(=O)C(F)=C=[NH+]CF: ΔE -0.18 ± 0.03 eV  (addition)
- O=C1N=C=NC(F)=C1NCF: ΔE -1.66 ± 0.03 eV  ([4+2] cycloaddition)
- N=C=NC(=O)N(C#CF)CF: ΔE -0.72 ± 0.03 eV  (addition)

* * *

Start: CC1NCCP1.F[C@H]1C[C@H]2O[C@@H]12
- CC1NCCP1.O[C@@H]1C=C[C@@H]1F: ΔE -0.51 ± 0.04 eV

* * *

Start: CCC[C@H](Cl)[C@@H](N)[SiH3]
- CCC/C=C\N.[SiH3]Cl: ΔE -0.44 ± 0.02 eV
- CCC[C@H](Cl)[C@@H]([NH3+])[SiH2-]: ΔE +1.84 ± 0.03 eV  ([1,3] hydrogen shift)
- CC[C@H](Cl)C[C@@H](N)[SiH3]: ΔE +0.07 ± 0.02 eV
- CCC/C(Cl)=C\[SiH3].N: ΔE +0.45 ± 0.02 eV  (loss of ammonia)
- CCCCCl.N=C[SiH3]: ΔE +1.02 ± 0.02 eV

* * *

Start: C#CCC(C)(C)CCCO
- C=C(C)CCCO.C=C=C: ΔE +1.02 ± 0.02 eV
- C#CCC(C)(C)CC=C.O: ΔE +0.47 ± 0.02 eV  (loss of water)
- C=C1CC(C)(CCCO)C1: ΔE -0.32 ± 0.02 eV
- C#CCC1(C)CCCC1.O: ΔE -0.17 ± 0.02 eV  (loss of water)
- C#CC.C=C(C)CCCO: ΔE +0.96 ± 0.02 eV

* * *

Start: CC1(S)C=NC1.CS[C@H]1C[C@@H]1O
- CC1(S)C=NC1.CSC(C)C=O: ΔE -0.87 ± 0.04 eV

* * *

Start: CCC(=O)N(C)OCO
- CC/C(O)=N\C.O=CO: ΔE -1.35 ± 0.03 eV  (loss of formic acid)
- C=O.CCC(=O)N(C)O: ΔE +0.73 ± 0.03 eV  (loss of formaldehyde)
- C=NC(=O)CC.OCO: ΔE -0.48 ± 0.03 eV
- C/C=C(\O)N(C)OCO: ΔE +0.81 ± 0.03 eV  ([1,3] hydrogen shift)

* * *

Start: O=C=N[C@]12C[C@H]1C=N2
- O=C=NC1=NC=CC1: ΔE -2.25 ± 0.03 eV  (ring opening)
- O=C=NC1=N[C@@H]2C[C@H]12: ΔE -0.33 ± 0.02 eV  ([1,3] shift of a group)
- O=C=NC1=NCC=C1: ΔE -2.34 ± 0.02 eV

* * *

Start: CCOC(Br)(NC)C(=O)Cl
- CCO/C(Br)=N/C.Cl.[C-]#[O+]: ΔE +0.58 ± 0.03 eV
- CC[OH+]/C(=N/C)C(=O)Cl.[Br-]: ΔE +2.12 ± 0.03 eV  (loss of bromide)
- C=N.CCO/C(Br)=C(\O)Cl: ΔE +1.86 ± 0.03 eV

* * *

Start: C#C/N=C(\C)F.C=NCC[SiH3]
- CC1(F)N=C=CCN1CC[SiH3]: ΔE -0.62 ± 0.04 eV  ([4+2] cycloaddition)
- C=C(CN1CC[SiH2]1)/N=C(\C)F: ΔE -2.58 ± 0.03 eV
- C=NCC[SiH2]CC#[N+][C-](C)F: ΔE -0.61 ± 0.03 eV  (addition)
- C=C=NC(C)(F)[SiH2]CCN=C: ΔE -1.36 ± 0.03 eV  (addition)

* * *

Start: CN=C=CN.N/C=C1\CC1Br
- C/N=C(\C=N)[C@H](N)[C@H]1C[C@H]1Br: ΔE -1.96 ± 0.03 eV  (addition)
- C/N=C\C=N.N/C=C1\CC1Br: ΔE -0.51 ± 0.03 eV
- CN/C(=C/N)N/C=C1\CC1Br: ΔE -1.42 ± 0.03 eV  (addition)